Ring opening, calculated barrier and reaction energy (gas phase, electronic energies; closed-shell steps only; from a machine-learned potential)

barrier, reaction energy in kcal/mol
CC/N=N\C1=NCS1>>CC/N=N\C#[N+]C[S-]  48.5 ± 2.2  44.1 ± 2.1
C=CC(Cl)C1=C(C)CP1>>C=CC(Cl)C(=P)C(=C)C  30.4 ± 0.6  6.0 ± 0.6
O=C[C@H](F)[C@H]1OP1>>O=CC(F)/C=[PH+]\[O-]  43.9 ± 2.1  -8.0 ± 0.5
CC(=O)[C@H]1C(=O)NC(=O)[C@H]1[C@H]1CO1>>[CH2-]/[O+]=C\[C@@H]1C(=O)NC(=O)[C@@H]1C(C)=O  59.6 ± 2.2  44.4 ± 0.9
C=C1C=NC1(C)F>>C=C=C/N=C(\C)F  37.2 ± 0.5  3.7 ± 0.5